Partners for [SiH3]CN=C=S: lowest computed barriers found (gas phase, no zero-point energy; reactants and products apart; machine-learned potential, ±0.6 kcal/mol)

| partner | products | barrier (kcal/mol) | reaction energy (kcal/mol) |
|---|---|---|---|
| aniline | NC1=CCC=CC1[SiH2]CN=C=S | 44 | -2 |
| N,N-dimethylvinylamine | C[N+](C)=CC/C([S-])=N\C[SiH3] | 22 | 10 |
| 1,3-butadiene | C=C=CC/C(S)=N/C[SiH3] | 39 | 6 |
| formonitrile oxide | [SiH3]C/N=c1\oncs1 | 14 | -35 |
| hydrogen bromide | [SiH3]C/N=C(/S)Br | 20 | -2 |
| hydroxylamine | NO[SiH2]CN=C=S.[H][H] | 29 | -18 |
| nitrone | C=NC.[SiH3]OCN=C=S | 32 | -53 |
| 1-methoxybutadiene | C/C=C\C(OC)[SiH2]CN=C=S | 31 | -23 |
| dimethylborane | CB(C)S/C=N/C[SiH3] | 10 | -32 |
| hydrogen chloride | [SiH3]CNC(=S)Cl | 25 | -8 |
| boron trifluoride | FB(F)S/C(F)=N/C[SiH3] | 37 | 26 |
| methanethiol | CS/C(S)=N\C[SiH3] | 30 | -6 |
| hydrogen sulfide | [SiH3]CNC(=S)S | 39 | -13 |
| methyl vinyl ether | COCCC(=S)/N=C\[SiH3] | 38 | -6 |
| phosphine | [SiH3]CNC(P)=S | 52 | -14 |